Calculated reactions (gas phase, no zero-point energy; closed-shell steps only; from a machine-learned potential)

reaction, barrier (kJ/mol)
CN(CC(=O)O)C(=O)O -> CN1CC(=O)OC1(O)O | 161 ± 3
CN(CC(=O)O)C(=O)O -> CNCC(=O)O.O=C=O | 190 ± 3
CN(CC(=O)O)C(=O)O -> CN1CC(O)(O)OC1=O | 222 ± 3
CN(CC(=O)O)C(=O)O -> CN1CC(=O)OC1=O.O | 223 ± 3
CN(CC(=O)O)C(=O)O -> CN(C=C(O)O)C(=O)O | 310 ± 3
CN(CC(=O)O)C(=O)O -> CN(C)C(=O)O.O=C=O | 327 ± 3
C[Si](C)(C)N(C(=O)O)c1ccncc1 -> C[Si](C)(C)N(C(=O)O)c1c[c-][nH+]cc1 | 372 ± 4
Cc1ccc(N(C=O)C(=O)O)cc1 -> CC1=CC/C(=N/C=O)C=C1.O=C=O | 198 ± 4
Cc1ccc(N(C=O)C(=O)O)cc1 -> Cc1ccc(NC=O)cc1.O=C=O | 206 ± 4
O=C(O)NC(=O)O -> NC(=O)O.O=C=O | 224 ± 2
O=C(O)NC(=O)O -> O.O=C=NC(=O)O | 259 ± 2
O=C(O)NC(=O)O -> N=C=O.O=C(O)O | 294 ± 2
O=C(O)N(CCl)C(F)F -> FC(F)NCCl.O=C=O | 202 ± 3
O=C(O)N(CCl)C(F)F -> F/C=N/CCl.O=C(O)F | 311 ± 3
O=C(O)N(CCl)C(F)F -> O/C(=N\C(F)F)OCCl | 342 ± 3
O=C(O)N(CCl)C(F)F -> O/C(=N\CCl)OC(F)F | 345 ± 3
O=C(O)N(CCl)C(F)F -> OC1(O)N(CCl)C1(F)F | 388 ± 3
O=C(O)N(CCl)C(F)F -> C=NC(=O)O.FC(F)Cl | 388 ± 3
O=C(O)N(CCl)C(F)F -> FC(F)/N=C\Cl.O=CO | 442 ± 3
CC(C)N(C(=O)O)c1ccc(C(F)(F)F)cc1 -> CC(C)/N=C1\C=CC(C(F)(F)F)=CC1.O=C=O | 198 ± 5
CC(=O)NNC(=O)O -> C/C(O)=[NH+]/N=C(\[O-])O | 80 ± 2
CC(=O)NNC(=O)O -> C/C([O-])=N/[NH+]=C(O)O | 113 ± 2
CC(=O)NNC(=O)O -> CC(=O)NN.O=C=O | 178 ± 2
CC(=O)NNC(=O)O -> C=C1NNC(O)(O)O1 | 261 ± 2
CS(=O)(=O)N(F)C(=O)O -> CS(=O)(O)=NF.O=C=O | 96 ± 3
CS(=O)(=O)N(F)C(=O)O -> CS(=O)(=O)O/C(O)=N/F | 193 ± 3
CS(=O)(=O)N(F)C(=O)O -> C=S(=O)(O)N(F)C(=O)O | 291 ± 3